Calculated relative energies of isomers, kJ/mol (gas phase, electronic energies; best shapes found; from a machine-learned potential, ±3 kJ/mol)

| isomer | energy |
|---|---|
| C/N=C(C)/C=N/C=N\C#N | 0 |
| C=NC(=N\C#N)/C(C)=N/C | 9 |
| C/N=C(\C)C1(N=C=N)C=N1 | 124 |

| isomer | energy |
|---|---|
| CC(C)(C#N)C(=O)S | 0 |
| CC(C)(C#N)C(O)=S | 14 |
| C[C@@]1(C#N)C[C@@]1(O)S | 105 |